Isomers by computed energy, kcal/mol (gas phase, no zero-point energy; best shapes found; ±0.8 kcal/mol)

isomer,energy
O=NO[C@@H]1C(=O)NC(=O)[C@H]1O,0.0
O=C1NC(=O)[C@@H]([N+](=O)[O-])[C@@H]1O,1.0
O=C=NC(=O)C(O)/C=[N+](/[O-])O,27.6